Easiest reactions found, calculated (electronic energies, gas phase; products apart; closed-shell steps only; from a machine-learned potential)

C=C[C@@H](C)[C@@H](N)COC
- COC[C@@H]1N[C@H](C)[C@H]1C: ΔE = 0.10 ± 0.03 eV; activation energy 3.04 ± 0.09 eV
- COC[C@@H]1N[C@@H](C)[C@H]1C: ΔE = 0.17 ± 0.03 eV; activation energy 3.19 ± 0.03 eV
- CO[C@H]1CC[C@H](N)[C@@H]1C: ΔE = -0.86 ± 0.03 eV; activation energy 3.86 ± 0.09 eV
- C=CC(C)C=N.COC: ΔE = 0.87 ± 0.03 eV; activation energy 4.61 ± 0.03 eV

C#CCB(C)C
- C=C=CB(C)C: ΔE = -0.27 ± 0.02 eV; activation energy 0.58 ± 0.02 eV  ([1,3] shift of a group)
- C/C=C1\CB1C: ΔE = 0.56 ± 0.02 eV; activation energy 2.42 ± 0.02 eV
- CB(C)C1C=C1: ΔE = 0.90 ± 0.02 eV; activation energy 3.11 ± 0.09 eV